Reactions found by calculation (gas phase, no zero-point energy; products apart; from a machine-learned potential)

C=CC(N)/[CH:1]=N/[CH2:2][O:3][CH3:4]>>C=CC(N)[CH2:1]N=[CH2:2].[O:3]=[CH2:4]
broken C2–O3, C4–H5; formed C1–H5
Ea = 201 ± 3 kJ/mol; ΔE = +65 ± 3 kJ/mol

C=C[CH:1](N)/C=[N:2]/COC>>C=C/[C:1](N)=C\[NH:2]COC
broken C1–H3; formed N2–H3
Ea = 266 ± 3 kJ/mol; ΔE = -12 ± 3 kJ/mol

C=CC([NH2:1])/[CH:2]=N/COC>>C=CC([NH3+:1])/[C-:2]=N/COC
broken C2–H3; formed N1–H3
Ea = 285 ± 3 kJ/mol; ΔE = +283 ± 3 kJ/mol

C=[CH:1][CH:2](/C=N/COC)[NH2:3]>>C=[CH2:1].COC/N=C/[CH:2]=[NH:3]
broken C1–C2, N3–H4; formed C1–H4
Ea = 323 ± 9 kJ/mol; ΔE = +78 ± 3 kJ/mol

COCNC(=[O:1])[NH:2]S(C)(=O)=O>>COCN/C([OH:1])=[N:2]\S(C)(=O)=O
broken N2–H3; formed O1–H3
Ea = 168 ± 3 kJ/mol; ΔE = +36 ± 3 kJ/mol

COCNC(=O)[NH:1]S(C)(=O)=[O:2]>>COCNC(=O)[N:1]=S(C)(=O)[OH:2]
broken N1–H3; formed O2–H3
Ea = 187 ± 3 kJ/mol; ΔE = +97 ± 3 kJ/mol

COC[NH:1]C(=O)[NH:2]S(C)(=O)=O>>COC[NH2+:1]C(=O)[N:2]=S(C)(=O)[O-]
broken N2–H3; formed N1–H3
Ea = 221 ± 3 kJ/mol; ΔE = +126 ± 3 kJ/mol

CS(=O)(=O)NC(=O)[NH:1][CH2:2][O:3]C>>CS(=O)(=O)NC(=O)[N:1]=[CH2:2].C[OH:3]
broken N1–H4, C2–O3; formed O3–H4
Ea = 232 ± 3 kJ/mol; ΔE = +118 ± 3 kJ/mol

COC[NH:1][C:2](=O)[NH:3]S(C)(=O)=O>>COC[N:1]=[C:2]=O.CS(=O)(=O)[NH2:3]
broken N1–H4, C2–N3; formed N3–H4
Ea = 252 ± 3 kJ/mol; ΔE = +93 ± 3 kJ/mol

CC1(C([NH2:1])=[O:2])CCNC1>>CC1(C(=[NH:1])[OH:2])CCNC1
broken N1–H3; formed O2–H3
Ea = 201 ± 3 kJ/mol; ΔE = +59 ± 3 kJ/mol

CC1([C:1](N)=[O:2])CC[NH:3]C1>>C[C@@]12CC[N:3](C1)[C@@:1]2(N)[OH:2]
broken N3–H4; formed C1–N3, O2–H4
Ea = 305 ± 3 kJ/mol; ΔE = +162 ± 3 kJ/mol

C[C:1]1([C:2](=O)[NH2:3])CCNC1>>C[CH:1]1CCNC1.O=[C:2]=[NH:3]
broken C1–C2, N3–H4; formed C1–H4
Ea = 383 ± 3 kJ/mol; ΔE = +86 ± 3 kJ/mol

C[C:1]1(C(N)=O)CC[NH:2][CH2:3]1>>C[CH:1](CC[N:2]=[CH2:3])C(N)=O
broken C1–C3, N2–H4; formed C1–H4
Ea = 422 ± 3 kJ/mol; ΔE = +62 ± 3 kJ/mol

CC1(C(N)=O)C[NH:3][CH2:2][CH2:1]1>>CC(C[N:3]=[CH2:2])(C(N)=O)[CH3:1]
broken C1–C2, N3–H4; formed C1–H4
Ea = 464 ± 3 kJ/mol; ΔE = +54 ± 3 kJ/mol